Calculated reactions, lowest barriers found (electronic energies, gas phase; reactants and products apart; ±4 kJ/mol)

BC1NN1C#N.C=C1NC12CO2
→ N=C(CC1=NC12CO2)[N+]12[BH2-]C1N2: activation energy 77 kJ/mol   ΔE = -145 kJ/mol
→ [BH2-]1[NH+]=C(CC2=N[C@@]23CO3)N2N[C@@H]12: activation energy 87 kJ/mol   ΔE = -229 kJ/mol
→ B[C@@H]1NN1/C=N/CC1=N[C@@]12CO2: activation energy 152 kJ/mol   ΔE = -80 kJ/mol
→ C=C1N(C(=N)[N+]23[BH2-]C2N3)C12CO2: activation energy 196 kJ/mol   ΔE = -98 kJ/mol
C/C(N)=C(\S)OP
→ C[C@@]1(N)S[C@@H]1OP: activation energy 170 kJ/mol   ΔE = 4 kJ/mol
→ CC(N)=C=S.OP: activation energy 195 kJ/mol   ΔE = 104 kJ/mol